Calculated reaction energies (gas phase, no zero-point energy; reactants and products apart; machine-learned potential, ±0.8 kcal/mol)

C=[C:2]=[C:3]1OC1F.NC[PH2:1]>>C=[CH:2][C@@:3]1([PH:1]CN)O[C@@H]1F
broken P1-H4; formed P1-C3, H4-C2
ΔE -50.9 kcal/mol

C=C=[C:2]1C(F)[O:3]1.PC[NH2:1]>>C=C=[C:2](C(F)[OH:3])[NH:1]CP
broken N1-H4, C2-O3; formed N1-C2, H4-O3
ΔE -50.8 kcal/mol

C=C[NH:1][C:2](=O)[NH:3]c1ccco1>>C=C[N:1]=[C:2]=O.c1coc([NH2:3])c1
broken N1-H4, C2-N3; formed N3-H4
ΔE +23.3 kcal/mol

O=C(Nc1ccco1)[NH:1]C=[CH2:2]>>O=C(Nc1ccco1)/[N:1]=C\[CH3:2]
broken N1-H3; formed C2-H3
ΔE +1.3 kcal/mol

C=CNC(=O)[NH:1]c1occ[cH:2]1>>C=CNC(=O)/[N:1]=C1\OC=C[CH2:2]1
broken N1-H3; formed C2-H3
ΔE +8.0 kcal/mol